Lowest calculated barriers found (electronic energies, gas phase; relative to separate molecules; products apart, ions in contact)

product, reaction energy, barrier (kJ/mol)

C[C@H]1O[C@@H]1C=N.N=C1CNC1
C[C@H]1O[C@@H]1[C@@H](N)NC1=CNC1	-52 ± 3	140 ± 3

* * *

CC1=C(F)P1O
C/C([C]F)=P/O	123 ± 2	158 ± 2
C/C=C(\F)P=O	-57 ± 2	176 ± 2
CC#CP(O)F	-138 ± 2	247 ± 2
CC1=PC1(O)F	44 ± 2	258 ± 2
CC1(O)P=C1F	87 ± 2	262 ± 2
CC(F)=C=PO	-14 ± 2	282 ± 9

* * *

CC1(Br)CP1CN
C/C(CBr)=P/CN	8 ± 2	193 ± 9
C=C(C)P(Br)CN	-83 ± 2	194 ± 2
CC1=PC[NH2+]C1.[Br-]	-39 ± 2	212 ± 2
CC1(CN)CP1Br	-87 ± 2	240 ± 2
C=N.CC1(Br)CP1	102 ± 2	252 ± 2
Br.C=C1CP1CN	121 ± 2	252 ± 2
C=C(Br)CPCN	10 ± 2	260 ± 9
CC(C)(Br)/P=C/N	-25 ± 2	260 ± 9

* * *

C=CC(O/C=C/C(C)=O)SC
CS/C=C/CC(C=O)C(C)=O	-51 ± 3	132 ± 3
CSC1=CCC(C(C)=O)CO1	-81 ± 3	270 ± 3